Easiest reactions found, calculated (gas phase, electronic energies; relative to the pair in contact; products in contact; machine-learned potential, ±2 kJ/mol)

O=C(Cl)CF.[C-]#N
* C#N.[O-]/C(Cl)=C/F, activation energy 35 kJ/mol, ΔE -16 kJ/mol  (hydrogen transfer between molecules)
* N#CO[C-](Cl)CF, activation energy 221 kJ/mol, ΔE 128 kJ/mol  (addition)

CSCC(=O)Cl.[Br-]
* CSCC(=O)Br.[Cl-], activation energy 51 kJ/mol, ΔE 45 kJ/mol  (substitution at carbon)
* CBr.O=C(Cl)C[S-], activation energy 141 kJ/mol, ΔE 112 kJ/mol  (substitution at carbon)
* CSC(=O)CBr.[Cl-], activation energy 145 kJ/mol, ΔE 29 kJ/mol